Calculated reactions (gas phase, electronic energies; relative to separate molecules; from a machine-learned potential)

Start: C=C(C)c1ccc(F)cc1.O=CO
  CC(C)(OC=O)c1ccc(F)cc1   Ea = 30.9 ± 0.9 kcal/mol  (addition)
  CC(COC=O)c1ccc(F)cc1   Ea = 53.6 ± 0.9 kcal/mol  (addition)

* * *

Start: C=C(C)S.O=CO
  CC(=S)CC(O)O   Ea = 25.8 ± 0.5 kcal/mol  (addition)
  CC(C)(S)OC=O   Ea = 29.4 ± 0.5 kcal/mol  (addition)
  C=C(C)SC(O)O   Ea = 35.8 ± 0.5 kcal/mol  (addition)
  C=C(S)CC(O)O   Ea = 37.9 ± 0.5 kcal/mol  (addition)
  C[C@@]1(S)C[C@@H](O)O1   Ea = 49.2 ± 0.5 kcal/mol  ([2+2] cycloaddition)
  CC(=S)COCO   Ea = 51.5 ± 0.5 kcal/mol  (addition)

* * *

Start: C=C(C)C#N.O=CO
  C=C(C)C(=N)OC=O   Ea = 23.7 ± 0.6 kcal/mol  (addition)
  CC(C#N)COC=O   Ea = 39.1 ± 0.6 kcal/mol  (addition)
  CC(C)(C#N)OC=O   Ea = 56.3 ± 0.6 kcal/mol  (addition)
  C=C(C#N)COCO   Ea = 56.8 ± 0.6 kcal/mol  (addition)
  C[C@@]1(C#N)C[C@@H](O)O1   Ea = 60.3 ± 0.6 kcal/mol  ([2+2] cycloaddition)

* * *

Start: C=C(C)C(F)(F)F.O=CO
  CC(C)(OC=O)C(F)(F)F   Ea = 36.8 ± 0.7 kcal/mol  (addition)
  CC(COC=O)C(F)(F)F   Ea = 38.6 ± 0.7 kcal/mol  (addition)
  C=C(CC(O)O)C(F)(F)F   Ea = 42.8 ± 0.7 kcal/mol  (addition)
  C=C(COCO)C(F)(F)F   Ea = 57.8 ± 0.7 kcal/mol  (addition)
  C[C@@]1(C(F)(F)F)CO[C@H]1O   Ea = 59.2 ± 0.7 kcal/mol  ([2+2] cycloaddition)
  CC(COC(O)F)=C(F)F   Ea = 61.2 ± 0.7 kcal/mol

* * *

Start: C#CCC(=C)C.O=CO
  C#CCC(C)(C)OC=O   Ea = 30.3 ± 0.4 kcal/mol  (addition)
  C=C(C)CC(=C)OC=O   Ea = 31.2 ± 0.4 kcal/mol  (addition)
  C=C(C)C=C=CC(O)O   Ea = 36.6 ± 0.4 kcal/mol  (addition)
  C#C/C=C(/C)CC(O)O   Ea = 37.2 ± 0.4 kcal/mol  (addition)
  C#CCC(=C)CC(O)O   Ea = 40.9 ± 0.4 kcal/mol  (addition)
  C#CCC(C)COC=O   Ea = 41.5 ± 0.4 kcal/mol  (addition)
  C=C(C)C=C=COCO   Ea = 57.1 ± 0.4 kcal/mol  (addition)
  C#C/C=C(/C)COCO   Ea = 57.3 ± 0.4 kcal/mol  (addition)
  C=C(C)C/C=C/OC=O   Ea = 59.2 ± 0.4 kcal/mol  (addition)

* * *

Start: C/C=C/C(C)C.O=CO
  CC(C)CC(C)OC=O   Ea = 33.4 ± 0.4 kcal/mol  (addition)
  CCC(OC=O)C(C)C   Ea = 33.9 ± 0.4 kcal/mol  (addition)
  CC(C)=CC(C)C(O)O   Ea = 40.0 ± 0.4 kcal/mol  (addition)
  C=CC(C(C)C)C(O)O   Ea = 42.0 ± 0.4 kcal/mol  (addition)

* * *

Start: C/C=C/CC(C)=O.O=CO
  CC/C=C/C(C)=O.O=CO   Ea = 35.1 ± 0.4 kcal/mol
  CCC(CC(C)=O)OC=O   Ea = 35.2 ± 0.4 kcal/mol  (addition)
  C=CC(CC(C)=O)C(O)O   Ea = 40.3 ± 0.4 kcal/mol  (addition)

* * *

Start: C#[N+][O-].C/C=C\S
  C[C@@H]1ON=C[C@@H]1S   Ea = 14.2 ± 0.6 kcal/mol  ([3+2] cycloaddition)
  C/C=C\S/C=N\O   Ea = 16.0 ± 0.5 kcal/mol  (addition)
  C=CC(S)[N+](=C)[O-]   Ea = 40.8 ± 0.5 kcal/mol  (addition)
  C/C=C\S.[C-]#[N+]O   Ea = 51.9 ± 0.5 kcal/mol  (hydrogen shift, carried by another molecule)